Easiest computed reactions found for C[Si](C)(C)/C=C/C#N, by partner (electronic energies, gas phase; reactants and products apart; machine-learned potential, ±3 kJ/mol)

| partner | products | barrier (kJ/mol) | reaction energy (kJ/mol) |
|---|---|---|---|
| dimethylborane | CB(C)/N=C/C=C/[Si](C)(C)C | 37 | -160 |
| acetic acid | CC(=O)OC(C#N)C[Si](C)(C)C | 152 | -45 |
| ozone | C[Si](C)(C)[C@@H]1OOO[C@H]1C#N | 19 | -200 |
| boron trifluoride | C[Si](C)(C)F.N#C/C=C/B(F)F | 143 | -23 |
| dimethylamine | CN(C)C(CC#N)[Si](C)(C)C | 146 | -61 |
| hydrogen cyanide | C[Si](C)(C)C=C=C=NC=N | 214 | 120 |